Computed reactions, easiest found (gas phase, no zero-point energy; reactants and products apart; closed-shell steps only; ±0.8 kcal/mol)

# C=Cc1ccc[nH]1.CCO
→ CCOCCc1ccc[nH]1: activation energy 57 kcal/mol, reaction energy -13 kcal/mol
→ C=C[C@@H]1C=C[C@@H](CCO)N1: activation energy 77 kcal/mol, reaction energy 10 kcal/mol


# FC(F)c1ccc[nH]1.O=CO
→ O=COC1CC=C(C(F)F)N1: activation energy 34 kcal/mol, reaction energy 6 kcal/mol
→ O=CO[C@@H]1C=CN[C@H]1C(F)F: activation energy 38 kcal/mol, reaction energy 8 kcal/mol
→ O=COC1C=C(C(F)F)NC1: activation energy 40 kcal/mol, reaction energy 9 kcal/mol
→ O[C@@H]1O[C@]2(C(F)F)C=C[C@H]1N2: activation energy 41 kcal/mol, reaction energy 27 kcal/mol
→ OC(O)n1cccc1C(F)F: activation energy 47 kcal/mol, reaction energy 0 kcal/mol
→ O=C(O)C1(C(F)F)C=CCN1: activation energy 53 kcal/mol, reaction energy 0 kcal/mol
→ O.O=Cn1cccc1C(F)F: activation energy 56 kcal/mol, reaction energy 5 kcal/mol
→ OC(O)C1C=CNC1=C(F)F: activation energy 56 kcal/mol, reaction energy 27 kcal/mol


# CCc1ccc[nH]1.O=CO
→ CCC1=CCC(OC=O)N1: activation energy 30 kcal/mol, reaction energy 3 kcal/mol
→ CC[C@@]12C=C[C@@H](N1)[C@H](O)O2: activation energy 36 kcal/mol, reaction energy 24 kcal/mol
→ C/C=C1/NC=CC1C(O)O: activation energy 46 kcal/mol, reaction energy 18 kcal/mol
→ CCC1(C(=O)O)C=CCN1: activation energy 48 kcal/mol, reaction energy 0 kcal/mol
→ CC[C@@H]1C=C[C@@H](C(=O)O)N1: activation energy 49 kcal/mol, reaction energy -1 kcal/mol


# C=Cc1ccc[nH]1.O=CO
→ CC(OC=O)c1ccc[nH]1: activation energy 29 kcal/mol, reaction energy -15 kcal/mol
→ C=CC1=CC(OC=O)CN1: activation energy 35 kcal/mol, reaction energy 8 kcal/mol
→ O=COCCc1ccc[nH]1: activation energy 41 kcal/mol, reaction energy -13 kcal/mol


# N#CCc1ccc[nH]1.O=CO
→ N#CCC1C=CC=N1.O=CO: activation energy 20 kcal/mol, reaction energy 15 kcal/mol
→ N=C(Cc1ccc[nH]1)OC=O: activation energy 22 kcal/mol, reaction energy -3 kcal/mol
→ N#CCC1(OC=O)CC=CN1: activation energy 29 kcal/mol, reaction energy 4 kcal/mol
→ N#CC[C@@]12C=C[C@@H](N1)O[C@@H]2O: activation energy 39 kcal/mol, reaction energy 25 kcal/mol


# O=CO.c1ccc(Cc2ccc[nH]2)cc1
→ O=COC1(Cc2ccccc2)CC=CN1: activation energy 25 kcal/mol, reaction energy 5 kcal/mol
→ OC(O)C1C=NC(Cc2ccccc2)=C1: activation energy 49 kcal/mol, reaction energy 14 kcal/mol


# O=CO.Sc1ccc[nH]1
→ OC(O)C1C=CNC1=S: activation energy 23 kcal/mol, reaction energy -1 kcal/mol
→ OC(O)C1C=CN=C1S: activation energy 44 kcal/mol, reaction energy 13 kcal/mol


# COCc1ccc[nH]1.O=CO
→ COCC1(OC=O)CC=CN1: activation energy 27 kcal/mol, reaction energy 5 kcal/mol